Isomers, calculated energies in kcal/mol (gas phase, no zero-point energy; best shapes found)

| isomer | energy |
|---|---|
| CC(=O)C(O)Cc1ccco1 | 0.0 |
| C#CCC(=O)CC(O)C(C)=O | 29.2 ± 0.5 |
| C#CCC1=C[C@@H](O)[C@](C)(O)O1 | 35.3 ± 0.5 |
| C#CCC(=O)C/C(O)=C(/C)O | 40.1 ± 0.5 |
| C#CCC(=O)CC(O)C(=C)O | 40.2 ± 0.5 |
| C#CC/C(O)=C\C(O)C(C)=O | 40.5 ± 0.5 |
| CC(=O)[C@@H](O)C[C@H]1C=C=CO1 | 73.4 ± 0.5 |

| isomer | energy |
|---|---|
| CC(O)B(O)OC(=O)CCCl | 0.0 |
| O=C(CCCl)CC(O)B(O)O | 1.8 ± 0.8 |
| OB1O[C@@](O)(CCCl)C[C@@H]1O | 6.2 ± 0.8 |
| OB(O)[C@@H]1C[C@@](O)(CCCl)O1 | 16.6 ± 0.8 |

| isomer | energy |
|---|---|
| CC#C/C(=N/O)C(=N)CC | 0.0 |
| CC#C/C(N=O)=C(/N)CC | 4.6 ± 0.7 |
| CC=C=C(N=O)/C(N)=C/C | 18.9 ± 0.7 |
| CC=C=C(N=O)C1(N)CC1 | 28.7 ± 0.7 |
| C=C=C=C(N=O)C(N)CC | 32.6 ± 2.1 |

| isomer | energy |
|---|---|
| COC(=O)C1COCCN1 | 0.0 |
| C=CNC(CO)C(=O)OC | 5.2 ± 0.7 |
| C=NC(COC)C(=O)OC | 19.2 ± 0.7 |
| COC(=O)C1CO[CH-]C[NH2+]1 | 70.5 ± 0.7 |

| isomer | energy |
|---|---|
| CCCC(=O)CCO | 0.0 |
| CCC/C(O)=C/CO | 10.0 ± 0.3 |
| CC/C=C(/O)CCO | 12.9 ± 0.3 |
| CCCC1(O)CCO1 | 15.2 ± 0.3 |

| isomer | energy |
|---|---|
| COc1noc(F)c1OC | 0.0 |
| COC(F)=C=C(N=O)OC | 53.6 ± 0.7 |
| COC1=C(F)C1(N=O)OC | 76.9 ± 0.7 |
| COC1(OC)C(F)=C1N=O | 79.2 ± 0.7 |